Easiest calculated reactions found for BrC1CO1, by partner (gas phase, no zero-point energy; relative to separate molecules; closed-shell steps only; machine-learned potential)

nitrone: CN(CBr)OCC=O, barrier 66 ± 2 kJ/mol, ΔE -139 ± 2 kJ/mol
ozone: OOOC1(Br)CO1, barrier 112 ± 9 kJ/mol, ΔE -192 ± 4 kJ/mol
hydrogen bromide: OCC(Br)Br, barrier 120 ± 2 kJ/mol, ΔE -133 ± 2 kJ/mol
formonitrile oxide: O=CCO/N=C\Br, barrier 122 ± 2 kJ/mol, ΔE -187 ± 2 kJ/mol
methanol: COCC(O)Br, barrier 163 ± 2 kJ/mol, ΔE -141 ± 2 kJ/mol
phosphaethene: O=CCPCBr, barrier 194 ± 9 kJ/mol, ΔE -222 ± 2 kJ/mol
cyclopentadiene: Br[C@]1([C@H]2C=CCC2)CO1, barrier 199 ± 3 kJ/mol, ΔE -104 ± 3 kJ/mol
hydrogen cyanide: N#CC(Br)CO, barrier 245 ± 2 kJ/mol, ΔE -163 ± 2 kJ/mol